Computed reactions, easiest found (gas phase, electronic energies; products apart; closed-shell steps only; machine-learned potential)

From C/C(C=C(O)O)=N\S

| product | barrier (kJ/mol) | reaction energy (kJ/mol) |
|---|---|---|
| C/C(=C/C(=O)O)NS | 7 ± 2 | -53 ± 2 |
| C/C(CC(=O)O)=N\S | 216 ± 2 | -41 ± 2 |
| C/C(C=C(O)O)=[NH+]\[S-] | 243 ± 2 | 52 ± 2 |
| C/C(=C\C(=O)O)NS | 288 ± 2 | -33 ± 2 |

From FC#CC1CCC=C1F

| product | barrier (kJ/mol) | reaction energy (kJ/mol) |
|---|---|---|
| F/C=C1\[C@@H]2CC=C[C@]12F | 198 ± 3 | -44 ± 3 |
| FC1=C2[C@@H]3CC[C@H]1[C@]23F | 239 ± 3 | 111 ± 3 |
| F/C=C1/[C@H]2CC=C(F)[C@@H]12 | 300 ± 9 | -51 ± 3 |

From CCC1=C(C)C1(F)P

| product | barrier (kJ/mol) | reaction energy (kJ/mol) |
|---|---|---|
| CCC1=C(C)C1=P.F | 152 ± 3 | 34 ± 2 |
| C/C=C1C(C)=C\1F.P | 323 ± 3 | 176 ± 2 |
| C=C1C(F)=C1CC.P | 331 ± 3 | 177 ± 2 |

From C=C1NC(OC)(C(N)=O)O1

| product | barrier (kJ/mol) | reaction energy (kJ/mol) |
|---|---|---|
| C=C=O.COC(=N)C(N)=O | 123 ± 3 | -1 ± 3 |
| C=C=N.COC(=O)C(N)=O | 211 ± 3 | 12 ± 3 |
| C=C=NC(O)(OC)C(N)=O | 385 ± 3 | 19 ± 3 |

From C[C@@](O)(N=N)[C@H]1CO[C@H]1O

| product | barrier (kJ/mol) | reaction energy (kJ/mol) |
|---|---|---|
| C[C@@](O)(N=N)[C@H](C=O)CO | 177 ± 3 | -25 ± 3 |

From CSC1=CC(=N)C(=O)CC1

| product | barrier (kJ/mol) | reaction energy (kJ/mol) |
|---|---|---|
| C=S.N=C1C=CCCC1=O | 337 ± 9 | 120 ± 3 |
| CSC1=CC[C@@]2(O)C(=N)[C@@H]12 | 344 ± 3 | 170 ± 3 |
| C=C/C(=C\C(=N)C=O)SC | 365 ± 3 | 120 ± 3 |
| C=C(CCC(=O)C#N)SC | 463 ± 3 | 66 ± 3 |

From CCS[C@@](C)(CC)[C@H](C)Br

| product | barrier (kJ/mol) | reaction energy (kJ/mol) |
|---|---|---|
| CC/C(C)=C(\C)Br.CCS | 288 ± 3 | 87 ± 3 |
| C=C(CC)C(C)Br.CCS | 305 ± 9 | 87 ± 3 |
| C=C.CC[C@](C)(S)[C@H](C)Br | 318 ± 3 | 100 ± 3 |
| CC.CCS/C(C)=C(/C)Br | 496 ± 3 | 90 ± 3 |

From FC1=C(Br)SN2OC12

| product | barrier (kJ/mol) | reaction energy (kJ/mol) |
|---|---|---|
| F[C@@]12O[C@@H]1N=S=C2Br | 62 ± 9 | -79 ± 3 |
| O=N/C=C(/F)C(=S)Br | 125 ± 3 | 6 ± 2 |